Calculated relative energies of isomers, eV (gas phase, electronic energies; best shapes found)

| isomer | energy |
|---|---|
| CCNC(OC)C(C)=O | 0.00 |
| C/C=N/[C@@H](OC)[C@H](C)O | 0.14 ± 0.03 |
| C=C(O)C(NCC)OC | 0.45 ± 0.03 |

---

| isomer | energy |
|---|---|
| CC=C=C(O)C(C)(C)O | 0.00 |
| CC(O)C#CC(C)(C)O | 0.18 ± 0.02 |
| CC(O)/C=C1/OC1(C)C | 0.22 ± 0.02 |
| CC1O/C1=C/C(C)(C)O | 0.29 ± 0.02 |

---

| isomer | energy |
|---|---|
| N/N=C1/CNC(O)N1 | 0.00 |
| N/N=C1/CN(O)CN1 | 1.73 ± 0.02 |
| N/N=C1/C[NH+]([O-])CN1 | 2.59 ± 0.02 |

---

| isomer | energy |
|---|---|
| C=C1C=NC=C1Br | 0.00 |
| CC(=C=CBr)C#N | 0.56 ± 0.09 |
| CC1=C=NC=C1Br | 2.70 ± 0.09 |
| CC1(Br)C#CN=C1 | 4.10 ± 0.09 |

---

| isomer | energy |
|---|---|
| C=C(CN)/N=C(\N)C=O | 0.00 |
| C/C(CN)=N\C(=N)C=O | 0.18 ± 0.03 |
| C/C(CN)=N\C1=NC1O | 1.48 ± 0.03 |

---

| isomer | energy |
|---|---|
| CN1SC(OC#CN)N1S | 0.00 |
| CN1S[C@@H]2O[C@H]([C]N)SN21 | 0.51 ± 0.03 |
| C[NH+]1SC(OC#CN)N1[S-] | 0.75 ± 0.03 |
| CN([S-])/[N+](S)=C\OC#CN | 1.32 ± 0.09 |